Ring opening, calculated barrier and reaction energy (gas phase, no zero-point energy; closed-shell steps only; machine-learned potential)

barrier, reaction energy in kJ/mol
C[SiH2]CC1(O)BS1>>C[SiH2]CC(=[OH+])B[S-]  17 ± 2  -18 ± 2
NC12CCN=C1C=C2F>>NC1=C(F)C=C=NCC1  75 ± 3  -29 ± 3
CC(C)(C)C1=CCS1>>C=CC(=S)C(C)(C)C  121 ± 2  1 ± 2
C[C@H]1C(F)=C(F)[C@@H]1C>>C/C=C(F)/C(F)=C/C  135 ± 2  -53 ± 2
N=C=C1ONS1>>N=C=C=[S+]N[O-]  176 ± 9  -2 ± 2
C[C@H]1OC(=S)[C@H]2N[C@@H]12>>CC1C=[NH+]C=C([S-])O1  204 ± 9  33 ± 2